Calculated reaction path (electronic energies, gas phase; from a machine-learned potential, ±1.5 kJ/mol)

N[C]C1=CC1 → N[C@@H]1C2=C[C@H]21

Reactant (Å):
N -2.1 0.0 0.4
C -0.9 -0.5 0.8
C 0.2 -0.0 0.1
C 1.2 0.8 0.0
C 1.5 -0.5 -0.5
H -2.9 -0.2 0.8
H -2.1 0.7 -0.4
H 1.7 1.7 0.4
H 2.1 -1.2 0.0
H 1.5 -0.7 -1.6

Transition state (Å), 157 kJ/mol above it:
N -1.6 -0.7 -0.1
C -0.5 -0.3 0.6
C 0.1 1.0 0.5
C 1.4 1.1 0.3
C 1.2 -0.1 -0.4
H -2.1 -1.5 0.3
H -2.1 -0.0 -0.6
H 2.2 1.7 0.6
H 0.6 -1.0 0.4
H 1.0 -0.2 -1.5

Product (Å), at -22 kJ/mol:
N -1.3 -1.0 -0.3
C -0.2 -0.5 0.3
C 0.0 1.0 0.8
C 1.3 1.1 0.4
C 0.9 0.1 -0.5
H -2.0 -1.4 0.3
H -1.8 -0.2 -0.8
H 2.1 1.8 0.4
H 0.2 -1.1 1.1
H 0.8 0.2 -1.6

Changing bonds at start, saddle and product (Å; atoms numbered as listed): C5–H9 1.09, 1.35, 2.16; C2–C5 2.76, 1.94, 1.47; C2–H9 3.24, 1.32, 1.08